Computed reactions, easiest found (gas phase, no zero-point energy; relative to separate molecules; ±0.6 kcal/mol)

From N=C1OCCC(O)C1=O

| product | barrier (kcal/mol) | reaction energy (kcal/mol) | kind |
|---|---|---|---|
| NC(=C=O)OCCC=O | 53.5 | 34.4 |  |
| N=C1OCC[C@@H]2O[C@]12O | 56.7 | 10.4 |  |
| N=C1OC(CCO)C1=O | 67.7 | 17.6 |  |
| C=CC(O)C(=O)C(N)=O | 69.2 | -8.0 |  |
| C=COC(=N)/C(O)=C/O | 77.0 | 22.4 |  |
| C=CC(O)C(=O)C(=N)O | 77.7 | 5.7 |  |
| N=C1OCCC(O)=C1O | 81.2 | -1.9 | [1,3] hydrogen shift |
| CCOC(=N)C(=O)C=O | 101.5 | 12.2 |  |

From C#C/C(O)=C\F.C#CCCNO

| product | barrier (kcal/mol) | reaction energy (kcal/mol) | kind |
|---|---|---|---|
| ONCCC1=CC(F)C(O)=C=C1 | 31.4 | -39.1 | [4+2] cycloaddition |
| C#C/C(=C\F)OC(=C)CCNO | 50.1 | -30.1 | addition |